Isomers by computed energy, kcal/mol (gas phase, electronic energies; best shapes found; ±0.7 kcal/mol)

isomer,energy
CCC(C)(OC)C(C)=O,0
C/C=C(/C)C(C)(O)OC,10
COC1(C)OCC1(C)C,15
C=C(C)C(C)(OC)OC,19

---

isomer,energy
CSC(CCC=S)C(N)=O,0
CS[C@@H]1CCC(=S)O[C@@H]1N,5
CSC(C=N)CCC(=O)S,7
CS[C@@H]1CC=C(S)O[C@@H]1N,11
CS[C@@H]1CC[C@]2(S)N[C@H]1O2,26
CS[C@H](CC=C=S)[C@@H](N)O,28